Easiest reactions found, calculated (gas phase, electronic energies; products apart; machine-learned potential)

# CS(=O)N1C=CNC=C1

| product | barrier (kcal/mol) | reaction energy (kcal/mol) | kind |
|---|---|---|---|
| CSOC1C=NC=CN1 | 13 ± 1 | -8 ± 1 | [2,3] sigmatropic shift |
| [CH2-][S+](O)N1C=CNC=C1 | 54 ± 1 | +34 ± 1 | [1,3] hydrogen shift |
| CS(=O)N1C2C=NCC21 | 75 ± 1 | +7 ± 1 |  |

---

# OCCN1C=CNC=C1

| product | barrier (kcal/mol) | reaction energy (kcal/mol) | kind |
|---|---|---|---|
| C1=CN2CCOC2CN1 | 53 ± 1 | -10 ± 1 |  |
| C1=CN2CCOC(C2)N1 | 53 ± 1 | -11 ± 1 |  |
| C=CN1C=CNC=C1.O | 75 ± 1 | +8 ± 1 | loss of water |
| OCC[N+]1=CCN=C[CH-]1 | 75 ± 2 | +12 ± 1 | [1,2] hydrogen shift |
| OCCN1[C@H]2C=NC[C@H]21 | 77 ± 1 | +8 ± 1 |  |
| C#C.N=C/C=N/CCO | 81 ± 1 | +43 ± 1 | retro-[4+2] cycloaddition |
| C=O.CN1C=CNC=C1 | 95 ± 1 | +21 ± 1 | loss of formaldehyde |